Calculated relative energies of isomers, kJ/mol (gas phase, electronic energies; best shapes found; from a machine-learned potential, ±3 kJ/mol)

CC1(O)CCNC(C)(C)[SiH2]1  0
C/C=N/C(C)(C)[SiH2]C(C)O  34
CC1OCCNC(C)(C)[SiH2]1  57
C=CNC(C)(C)[SiH2]C(C)O  67

---

CSCC(O)COP(=O)(O)O  0
CSCC1COP(O)(O)(O)O1  39
CSCC(O)COP(=O)([O-])[OH2+]  117